Calculated start, saddle point and product (gas phase, electronic energies; ±0.5 kcal/mol)

NSC1CCSP1 → C1=PSCC1.NS

Reactant (Å):
N -0.9 -0.7 2.4
S -1.7 0.1 1.2
C -0.2 0.6 0.2
C 0.5 -0.6 -0.5
C 1.6 -0.1 -1.4
S 1.0 1.4 -2.2
P -0.8 1.7 -1.2
H -1.1 -0.2 3.3
H -1.2 -1.7 2.5
H 0.4 1.2 0.8
H -0.3 -1.1 -1.0
H 0.9 -1.2 0.3
H 2.5 0.2 -0.8
H 1.9 -0.8 -2.1
H -1.6 0.8 -1.8

Transition state (Å), 46.6 kcal/mol above it:
N -2.8 -1.2 1.1
S -1.7 -0.1 0.6
C 0.5 0.8 0.6
C 1.5 -0.2 0.2
C 2.0 0.1 -1.2
S 0.7 0.7 -2.3
P -0.2 1.9 -0.7
H -3.5 -1.0 1.8
H -2.9 -2.1 0.6
H 0.5 1.2 1.6
H 0.9 -1.2 0.1
H 2.3 -0.3 0.9
H 2.8 0.8 -1.1
H 2.4 -0.8 -1.7
H -1.6 1.1 -0.6

Product (Å), at +16.6 kcal/mol:
N -3.2 -1.6 1.2
S -1.9 -0.6 0.9
C 0.9 1.2 0.5
C 1.7 -0.0 0.1
C 2.3 0.2 -1.3
S 1.0 1.0 -2.3
P 0.1 2.1 -0.7
H -4.0 -1.2 1.5
H -3.4 -2.2 0.4
H 0.7 1.4 1.5
H 1.1 -0.9 0.2
H 2.5 -0.2 0.8
H 3.1 0.9 -1.2
H 2.6 -0.7 -1.7
H -2.3 0.2 -0.1

Changing bonds at start, saddle and product (Å; atoms numbered as listed): S2-C3 1.80, 2.36, 3.30; P7-H15 1.42, 1.68, 3.18; S2-H15 3.04, 1.64, 1.35